Lowest calculated barriers found (electronic energies, gas phase; products apart; closed-shell steps only)

**FCc1cccnc1OC(F)(F)F**
* C=C1C(OC(F)(F)F)=NC=CC1F, ΔE 27.6 ± 0.9 kcal/mol, barrier 70.1 ± 0.9 kcal/mol
* C=C1C=CC(F)N=C1OC(F)(F)F, ΔE 21.4 ± 0.9 kcal/mol, barrier 90.3 ± 0.9 kcal/mol
* FCC1C=C=CN=C1OC(F)(F)F, ΔE 75.8 ± 0.9 kcal/mol, barrier 116.8 ± 0.9 kcal/mol

**O=C(O)Cc1ccccn1**
* C=C1CC=CC=N1.O=C=O, ΔE 27.4 ± 0.7 kcal/mol, barrier 60.1 ± 0.7 kcal/mol
* Cc1ccccn1.O=C=O, ΔE -4.6 ± 0.7 kcal/mol, barrier 77.3 ± 0.7 kcal/mol
* O=C1C[C@H]2N=CC=C[C@@H]2O1, ΔE 34.5 ± 0.7 kcal/mol, barrier 96.2 ± 0.7 kcal/mol

**CC(C)c1ncccc1S(C)(=O)=O**
* CC1CC12N=CC=CC2=S(C)(=O)O, ΔE 77.1 ± 0.9 kcal/mol, barrier 96.0 ± 0.9 kcal/mol
* C/C=C1\N=CC=CC1=S(C)(=O)OC, ΔE 69.3 ± 0.9 kcal/mol, barrier 109.2 ± 2.2 kcal/mol

**CC(C)c1ccccn1**
* CC(C)=C1C=CC=CN1, ΔE 22.9 ± 0.6 kcal/mol, barrier 77.4 ± 0.7 kcal/mol

**COP(=O)(OC)c1ncccc1S**
* COP(OC)c1ncccc1SO, ΔE 57.6 ± 0.9 kcal/mol, barrier 90.2 ± 1.0 kcal/mol
* CO[PH]1(OC)OSc2cccnc21, ΔE 52.0 ± 0.9 kcal/mol, barrier 91.3 ± 1.0 kcal/mol

**C#CCc1ncccc1C(C)C**
* CC(C)c1cccnc1C1C=C1, ΔE 19.2 ± 0.8 kcal/mol, barrier 73.3 ± 0.8 kcal/mol